Loss of water: 15 computed examples (gas phase, no zero-point energy; closed-shell steps only; ±0.6 kcal/mol)

barrier in kcal/mol
CN[C@H](O)[C@@H](C)Cl | CN/C=C(/C)Cl.O | 56.8
N[C@H]1CN(O)[C@H]1F | N[C@H]1C=N[C@H]1F.O | 70.8
C=CNC(O)(O)C(C)N | C=CNC(=O)C(C)N.O | 37.8
NN([SiH3])/C(=C\[SiH3])C(O)S | NN([SiH3])/C(C=S)=C\[SiH3].O | 39.5
C/C=C1/CCC(CO)C1 | C=C1CC/C(=C/C)C1.O | 73.5
O[C@H]1CC[C@@]2(Cl)OCC[C@@H]12 | Cl[C@@]12CC=C[C@@H]1CCO2.O | 70.1
CC/C=C(\C)C(C)(O)NC | CC/C=C(C)/C(C)=N\C.O | 48.2
C=CNC(O)(O)C(C)N | C=CN/C(O)=C(/C)N.O | 62.2
CO[C@H](C)C[C@](C)(O)Cl | C=C(Cl)CC(C)OC.O | 78.8
OC(O)PC#CF | O.O/C=P/C#CF | 53.0
CCC(N)(F)P(O)CO | CCC(N)(F)/P=C\O.O | 72.1
CN[C@H](O)[C@@H](C)Cl | C/N=C/C(C)Cl.O | 54.2
CCC(=O)C(=S)C(C)O | C=CC(=S)C(=O)CC.O | 71.8
C=C=C(CCCC)N(C)O | C=C=C(CCCC)N=C.O | 63.0
CC(O)/C=C(\O)S | C/C=C\C(=O)S.O | 26.2